Calculated reactions, lowest barriers found (gas phase, no zero-point energy; relative to separate molecules; closed-shell steps only; ±0.6 kcal/mol)

From C#N.O=C/C=C\Cc1ccccc1

| product | barrier (kcal/mol) | reaction energy (kcal/mol) | kind |
|---|---|---|---|
| N=CC(C=O)/C=C/c1ccccc1 | 33.5 | -8.7 | addition |
| N=CC(C=C=O)Cc1ccccc1 | 45.4 | -8.2 | addition |
| C=NC(C=C=O)Cc1ccccc1 | 47.6 | -2.5 | addition |

From C#N.O=C/C=C/Oc1ccccc1

| product | barrier (kcal/mol) | reaction energy (kcal/mol) | kind |
|---|---|---|---|
| N#CO/C=C\COc1ccccc1 | 58.3 | 6.6 | addition |

From C#N.O=C/C=C\[N+](=O)[O-]

| product | barrier (kcal/mol) | reaction energy (kcal/mol) | kind |
|---|---|---|---|
| O=CC1C=[N+]([O-])OC=N1 | 31.0 | -8.6 | [4+2] cycloaddition |

From C#N.CO/C=C/C=O

| product | barrier (kcal/mol) | reaction energy (kcal/mol) | kind |
|---|---|---|---|
| COC1C=COC=N1 | 25.4 | -12.6 | [4+2] cycloaddition |
| COC(C#N)/C=C\O | 25.6 | -11.4 | addition |
| C=NC(C=C=O)OC | 51.9 | 4.3 | addition |
| COC=C=COC=N | 60.9 | 19.5 | addition |